Isomers, calculated energies in eV (gas phase, no zero-point energy; best shapes found; ±0.03 eV)

CC(O)=C=C1[C@H](P)CC[Si@H]1C < C[C@@H](O)C#C[Si@H](C)CCC=P < CC[SiH](C)C(=C=C(C)O)C=P < C[SiH2]CCC(P)C#CC(C)=O < C[C@H](O)P[C@H]1C#C[Si@H](C)CC1
0.00, 0.57, 0.60, 0.64, 0.77